Calculated start, saddle point and product (gas phase, electronic energies; ±0.6 kcal/mol)

C[C@H](CP)[C@](C)(Br)PCO → CC(C(C)CP)=[PH](Br)CO ([1,2] shift of a group)

Reactant (Å):
C -0.21 -0.61 2.44
C -0.28 -0.78 0.92
C 0.94 -1.60 0.45
P 0.74 -3.39 0.88
C -0.37 0.54 0.13
C 0.87 1.42 0.26
Br -1.89 1.59 0.87
P -0.70 0.14 -1.66
C -1.05 1.79 -2.42
O 0.20 2.36 -2.80
H -0.08 -1.58 2.91
H -1.11 -0.15 2.84
H 0.65 0.01 2.72
H -1.19 -1.35 0.69
H 1.84 -1.24 0.96
H 1.11 -1.49 -0.62
H 1.87 -3.87 0.17
H -0.16 -3.71 -0.16
H 1.07 1.65 1.31
H 0.74 2.35 -0.29
H 1.73 0.90 -0.16
H -2.05 -0.22 -1.50
H -1.59 2.43 -1.73
H -1.68 1.59 -3.29
H 0.03 3.21 -3.20

Transition state (Å), 37.0 kcal/mol above it:
C -0.15 -0.65 2.18
C -0.08 -0.95 0.69
C 1.15 -1.82 0.33
P 0.96 -3.54 1.01
C -0.03 0.33 -0.10
C 0.95 1.39 0.25
Br -2.82 1.52 0.75
P -0.93 0.46 -1.51
C -1.22 2.16 -2.10
O -0.12 2.54 -2.91
H -0.24 -1.58 2.74
H -1.01 -0.01 2.39
H 0.76 -0.15 2.52
H -0.99 -1.49 0.40
H 2.05 -1.38 0.77
H 1.29 -1.84 -0.75
H 2.06 -4.10 0.31
H 0.02 -3.98 0.05
H 0.58 1.88 1.15
H 1.06 2.13 -0.54
H 1.93 0.96 0.47
H -2.10 -0.30 -1.44
H -1.34 2.77 -1.20
H -2.17 2.14 -2.63
H -0.20 3.48 -3.08

Product (Å), at 10.7 kcal/mol:
C -0.20 -0.84 2.22
C -0.05 -0.94 0.70
C 1.24 -1.67 0.31
P 1.22 -3.46 0.83
C -0.09 0.42 0.02
C 0.92 1.46 0.43
Br -3.48 1.81 0.05
P -1.46 0.85 -0.79
C -1.23 2.18 -2.01
O -0.11 1.91 -2.82
H -0.22 -1.82 2.68
H -1.13 -0.31 2.47
H 0.63 -0.28 2.65
H -0.89 -1.53 0.32
H 2.10 -1.21 0.80
H 1.40 -1.59 -0.77
H 2.34 -3.88 0.07
H 0.29 -3.90 -0.14
H 0.83 1.74 1.48
H 0.83 2.37 -0.17
H 1.93 1.08 0.27
H -2.06 -0.27 -1.35
H -1.14 3.11 -1.45
H -2.17 2.22 -2.58
H -0.08 2.57 -3.51

Bond lengths, start to saddle to product (Å; atoms in order): C5–Br7 1.99, 3.15, 3.67; Br7–P8 3.16, 3.13, 2.39


C=[NH2+].[SiH3]CCCl → C[NH2+][SiH2]CCCl (addition)

Reactant (Å):
C -1.29 1.67 -0.85
C -1.19 0.57 -1.89
Cl 0.47 -0.18 -1.91
Si -1.10 1.13 0.94
H -2.28 2.12 -0.95
H -0.57 2.46 -1.08
H -1.31 0.94 -2.90
H -1.87 -0.25 -1.71
H -1.69 -0.21 1.12
H 0.35 0.99 1.28
H -1.67 2.11 1.87
C 2.45 -2.25 1.09
N 1.54 -1.39 0.85
H 2.86 -2.33 2.09
H 2.79 -2.91 0.29
H 1.20 -0.74 1.55
H 1.13 -1.24 -0.09

Transition state (Å), 17.7 kcal/mol above it:
C -0.91 1.37 -0.52
C -0.16 1.10 -1.82
Cl 1.50 1.71 -1.71
Si -0.08 0.95 1.07
H -1.91 0.92 -0.54
H -1.08 2.45 -0.42
H -0.64 1.61 -2.65
H -0.10 0.04 -2.04
H -0.56 -0.66 1.32
H 1.36 0.83 1.20
H -0.78 1.44 2.26
C 0.12 -1.64 1.15
N 0.79 -1.67 -0.08
H 0.75 -1.66 2.03
H -0.71 -2.34 1.23
H 1.79 -1.64 -0.04
H 0.44 -2.32 -0.75

Product (Å), at -40.7 kcal/mol:
C -0.67 1.39 -1.17
C 0.18 0.65 -2.20
Cl 1.87 0.43 -1.61
Si -0.43 0.86 0.59
H -1.72 1.31 -1.45
H -0.42 2.45 -1.19
H 0.26 1.21 -3.13
H -0.20 -0.34 -2.42
H -0.45 -1.34 2.64
H 0.72 1.43 1.29
H -1.65 0.89 1.41
C 0.39 -1.47 1.96
N 0.01 -0.96 0.61
H 1.25 -0.91 2.31
H 0.64 -2.53 1.89
H 0.79 -1.08 -0.04
H -0.76 -1.52 0.24

Bond lengths, start to saddle to product (Å; atoms in order): Si4–H9 1.48, 1.69, 3.00; Si4–N13 3.65, 2.98, 1.87; H9–C12 4.62, 1.21, 1.09


C[SiH2]C(C)C(=O)C(C)=O → C[C@@H]1C(=O)[C@@H](C)O[Si@@H]1C

Reactant (Å):
C -1.25 2.75 -0.14
Si -0.72 1.23 0.80
C 0.74 0.37 -0.10
C 1.20 1.09 -1.37
C 0.37 -1.04 -0.38
O 0.17 -1.50 -1.48
C 0.20 -1.96 0.85
C -0.03 -3.41 0.58
O 0.23 -1.47 1.96
H -0.44 3.47 -0.23
H -1.58 2.50 -1.15
H -2.08 3.23 0.37
H -1.86 0.28 0.86
H -0.32 1.59 2.17
H 1.53 0.35 0.66
H 0.39 1.15 -2.09
H 1.53 2.10 -1.14
H 2.02 0.55 -1.84
H -0.13 -3.94 1.52
H 0.80 -3.81 -0.00
H -0.92 -3.53 -0.03

Transition state (Å), 45.4 kcal/mol above it:
C 1.00 -2.22 0.55
Si -0.10 -0.77 1.03
C -1.16 -0.30 -0.47
C -1.27 -1.19 -1.69
C -0.38 0.97 -0.72
O -0.09 1.47 -1.78
C 0.14 1.46 0.64
C 1.02 2.66 0.70
O -0.63 1.14 1.62
H 0.38 -3.12 0.53
H 1.78 -2.37 1.29
H 1.46 -2.10 -0.43
H 1.13 0.31 0.66
H -0.57 -1.12 2.38
H -2.13 -0.02 -0.06
H -1.78 -0.67 -2.50
H -1.83 -2.10 -1.46
H -0.29 -1.49 -2.06
H 1.54 2.71 1.65
H 0.37 3.53 0.61
H 1.72 2.67 -0.13

Product (Å), at -34.8 kcal/mol:
C 0.93 -2.36 0.89
Si -0.15 -0.87 1.12
C -0.90 -0.25 -0.48
C -1.31 -1.18 -1.61
C 0.16 0.76 -0.89
O 0.45 1.04 -2.03
C 0.90 1.36 0.31
C 0.40 2.76 0.61
O 0.71 0.51 1.44
H 0.32 -3.24 0.65
H 1.49 -2.58 1.81
H 1.64 -2.21 0.08
H 1.96 1.39 0.06
H -1.12 -1.10 2.21
H -1.76 0.36 -0.15
H -1.62 -0.62 -2.49
H -2.13 -1.83 -1.31
H -0.48 -1.81 -1.91
H 0.92 3.15 1.48
H -0.67 2.74 0.82
H 0.58 3.41 -0.24

Bond lengths, start to saddle to product (Å; atoms in order): Si2–H13 1.48, 1.67, 3.26; Si2–O9 3.08, 2.06, 1.66; C7–H13 3.03, 1.51, 1.09